[1,4] shift of a group, calculated (electronic energies, gas phase; closed-shell steps only; ±0.6 kcal/mol)

barrier, reaction energy in kcal/mol
O=C(Cc1ccncc1)O[O-] | C=C([O-])OOc1ccncc1 | 35 | 17
CP(C)CC(=O)O[O-] | C=C([O-])OOP(C)C | 22 | 5
N#CCC(=O)O[O-] | C=C([O-])OOC#N | 39 | 30
O=C(Cc1ccccc1)O[O-] | C=C([O-])OOc1ccccc1 | 40 | 18
B[C@](F)([C@@H](C)NC)N1C[C@H]1O | CN[C@H](C)[C@@]1(F)[BH2-]C/[N+]1=C\O | 24 | -14
O=C(Cc1ccc(Cl)cc1)O[O-] | C=C([O-])OOc1ccc(Cl)cc1 | 39 | 19
Nc1ccc(CC(=O)O[O-])cc1 | C=C([O-])OOc1ccc(N)cc1 | 44 | 20
NCCC(=O)O[O-] | C=C([O-])OOCN | 71 | 13
CS(=O)CC(=O)O[O-] | C=C([O-])OOS(C)=O | 43 | 14
C=C(N)C(=S)C(C)(O)O | C/C(O)=C(/[S-])C(=[NH2+])CO | 40 | 0
O=C(CCc1ccccc1)O[O-] | C=C([O-])OOCc1ccccc1 | 68 | 20
C=CC(N)N(F)NN=C | C=CC(N)/N=[NH+]/[N-]CF | 23 | -29